Computed activation energies (gas phase, electronic energies)

CCCCC(F)Br

| product | barrier (kcal/mol) | kind |
|---|---|---|
| Br.CCC/C=C\F | 54.8 ± 0.5 | loss of hydrogen bromide |
| Br.CCC/C=C/F | 55.0 ± 0.5 | loss of hydrogen bromide |
| CCC/C=C\Br.F | 67.0 ± 0.5 | loss of hydrogen fluoride |
| CCCC(Br)CF | 73.2 ± 0.5 |  |


CCC(Br)CO

| product | barrier (kcal/mol) | kind |
|---|---|---|
| Br.C/C=C/CO | 49.7 ± 0.4 | loss of hydrogen bromide |
| Br.C/C=C\CO | 50.4 ± 0.4 | loss of hydrogen bromide |
| Br.CCCC=O | 53.1 ± 0.4 | loss of hydrogen bromide |
| Br.CC/C=C\O | 54.6 ± 0.4 | loss of hydrogen bromide |
| Br.CC/C=C/O | 54.9 ± 0.5 | loss of hydrogen bromide |
| CCC(O)CBr | 56.8 ± 0.5 |  |
| CCCC(O)Br | 62.5 ± 0.5 |  |
| CC(Br)CCO | 62.8 ± 0.4 |  |
| CC(CO)CBr | 70.3 ± 0.5 |  |
| C=C(Br)CC.O | 74.9 ± 0.4 | loss of water |
| CCC(Br)C=O.[H][H] | 96.0 ± 0.4 | loss of hydrogen |
| C=O.CCCBr | 97.4 ± 0.4 | loss of formaldehyde |


OC(Br)CCc1ccncc1

| product | barrier (kcal/mol) | kind |
|---|---|---|
| Br.O=CCCc1ccncc1 | 30.9 ± 0.8 | loss of hydrogen bromide |
| Br[C@@H]1CC[C@@]2(C=CN=CC2)O1 | 67.1 ± 0.8 |  |
| CCc1ccncc1.O=CBr | 93.2 ± 0.8 |  |
| O[C@@]1(Br)CCC2=CCN=C[C@@H]21 | 101.0 ± 2.1 |  |
| OC(Br)CCC1=C=CN=CC1 | 105.5 ± 0.8 |  |


CC(=O)NCCC(Br)C(N)=O

| product | barrier (kcal/mol) | kind |
|---|---|---|
| CC(=O)NCCC(Br)C(=N)O | 47.3 ± 0.8 | [1,3] hydrogen shift |
| Br.CC(=O)NC/C=C\C(N)=O | 56.7 ± 0.8 | loss of hydrogen bromide |
| CC(=O)NCC/C(Br)=C(/N)O | 65.8 ± 0.8 | [1,3] hydrogen shift |
| C=C(O)NCCC(Br)C(N)=O | 67.6 ± 0.8 | [1,3] hydrogen shift |
| C.NC(=O)C(Br)CCN=C=O | 86.4 ± 0.8 | loss of methane |
| C=NC(C)=O.CC(Br)C(N)=O | 103.8 ± 0.8 |  |